Isomers, calculated energies in kcal/mol (electronic energies, gas phase; best shapes found; machine-learned potential)

isomer,energy
CC1OCCC1=N,0.0
CC1=C(N)CCO1,2.5 ± 0.5
CC(=O)C1(N)CC1,4.4 ± 0.5
C=C=C(N)CCO,27.9 ± 0.5
CCOC(C)=C=N,30.0 ± 0.5
CC1=C(N)[CH-]C[OH+]1,75.0 ± 0.5

isomer,energy
C/C(N)=C(/C)C=P,0.0
C/C(N)=C(\C)C=P,1.4 ± 0.5
CC(=N)/C(C)=C/P,1.9 ± 0.5
CC(=N)C(C)C=P,5.7 ± 0.5
CC1=NC1(C)CP,23.6 ± 0.5

isomer,energy
C[C@@H]1[C@@H](C)[SiH2]OC1(C)C,0.0
C[C@@H]1[SiH2]OC(C)(C)[C@@H]1C,2.2 ± 0.6
CC(C)=C(C)C(C)[SiH2]O,8.5 ± 0.6

isomer,energy
C=C1C=CBC1CC,0.0
C#CC(=C)BCCC,33.6 ± 0.6
B[C@@H]1CCC[C@@H]1C#C,34.1 ± 0.6
BC(CC)C(=C)C#C,46.8 ± 0.6
C#C[C@@]1(C)B[C@@H]1CC,58.0 ± 0.6
CCC1BC=C=C1C,60.6 ± 2.1

isomer,energy
CC(CCC#N)OP(=O)(O)O,0.0
N=C1CCC(OP(=O)(O)O)C1,8.0 ± 0.8
CC1CCC(=O)N=P(O)(O)O1,23.4 ± 0.8
CC(CC=C=N)OP(=O)(O)O,28.8 ± 0.8
CC1CC(C#N)P(O)(O)(O)O1,29.7 ± 0.8
CC1(CCC#N)OP1(O)(O)O,50.2 ± 0.8

isomer,energy
BNC(C)(BC)CCC,0.0
CBC1(CCC)C[BH2-][NH2+]1,16.9 ± 0.6
CBCC1(CCC)[BH2-][NH2+]1,21.9 ± 0.6
BC[BH-](C)C(=[NH2+])CCC,31.1 ± 0.6